Isomers, calculated energies in kJ/mol (gas phase, no zero-point energy; best shapes found; machine-learned potential)

isomer,energy
C#CNC1=C(CC=C)C1Cl,0
C#C/N=C1\[C@@H](Cl)[C@]12C[C@@H]2C,9 ± 3
C=C=NC1=C(Cl)[C@]12C[C@@H]2C,37 ± 3
C[C@H]1C/C1=C1\N=C=C[C@H]1Cl,57 ± 9
C[C@H]1C[C@]12C=C2N=C=CCl,61 ± 3